Computed reactions, easiest found (gas phase, no zero-point energy; products apart; machine-learned potential, ±3 kJ/mol)

From COB(S)[C@](N)(CBr)[C@@H](C)N
1. COB(S)C[C@](N)(Br)[C@@H](C)N; barrier 168 kJ/mol   reaction energy -39 kJ/mol
2. CO[B-](S)(Br)CC(=[NH2+])C(C)N; barrier 179 kJ/mol   reaction energy -39 kJ/mol
3. COB(S)C([NH3+])(CBr)[C-](C)N; barrier 299 kJ/mol   reaction energy 273 kJ/mol
4. COB(S)/C(=C\Br)C(C)N.N; barrier 301 kJ/mol   reaction energy 75 kJ/mol
5. C=CC(N)(CBr)B(S)OC.N; barrier 308 kJ/mol   reaction energy 85 kJ/mol